Substituent effects on [R]CO with vinyl alcohol (addition), calculated (gas phase, no zero-point energy; relative to separate molecules; closed-shell steps only; lowest routes found; ±0.5 kcal/mol)

R = hydroxymethyl: C=CO.OCCO → OCCOCCO

R,barrier relative to R = H / kcal/mol,reaction energy / kcal/mol
H,0,-14
oxiranyl,+1,-11
2-oxopropyl,+4,-11
hydroxymethyl,-1,-12
fluoromethyl,+2,-12
cyclopropyl,0,-13
trifluoromethoxy,-3,-12
dimethylamino,+1,-12
difluoromethyl,-1,-10
chloromethyl,0,-12
(R = H: 63 kcal/mol)